Computed reactant, transition state and product (electronic energies, gas phase; ±2 kJ/mol)

CC#CC(=N)N → C#CC.N=C=N

Start (Å)
C 0.06 1.18 2.28
C 0.08 0.52 0.98
C 0.10 -0.02 -0.10
C 0.14 -0.64 -1.40
N 1.01 -0.39 -2.31
N -0.84 -1.59 -1.62
H -0.82 1.82 2.37
H 0.02 0.44 3.08
H 0.95 1.79 2.41
H 1.68 0.29 -1.96
H -1.69 -1.49 -1.09
H -0.95 -1.86 -2.58

Saddle point (Å), 355 kJ/mol above the start
C -0.15 1.01 2.48
C -0.31 0.30 1.21
C -0.46 -0.32 0.17
C 0.38 -0.67 -1.92
N 1.50 -0.30 -2.15
N -0.71 -1.34 -2.07
H -0.96 1.72 2.65
H -0.13 0.31 3.32
H 0.79 1.57 2.50
H 1.83 0.64 -2.11
H -1.09 -1.18 -1.02
H -0.96 -1.69 -2.99

Product (Å), 93 kJ/mol from the start
C -0.38 1.03 2.82
C -0.60 0.31 1.58
C -0.77 -0.30 0.55
C 0.72 -0.87 -2.69
N 1.86 -0.43 -2.61
N -0.36 -1.43 -2.62
H -1.19 1.75 2.99
H -0.35 0.35 3.67
H 0.56 1.58 2.79
H 1.99 0.57 -2.58
H -0.92 -0.83 -0.36
H -0.82 -1.67 -3.49

Changing bonds at start, saddle and product (Å; atoms numbered as listed): C3–C4 1.44, 2.27, 3.61; N6–H11 1.00, 1.13, 2.41; C3–H11 2.52, 1.60, 1.06


C[C@H](CN=N)[C@@H](N)O → CC(C=O)CN=N.N (loss of ammonia)

Start (Å)
C 0.09 0.22 -1.70
C -0.63 0.45 -0.38
C 0.20 1.29 0.59
N 1.51 0.68 0.85
N 2.45 1.45 0.60
C -1.14 -0.86 0.22
N -0.15 -1.85 0.58
O -1.89 -0.52 1.37
H 1.00 -0.38 -1.55
H 0.39 1.16 -2.14
H -0.54 -0.31 -2.41
H -1.53 1.05 -0.58
H 0.34 2.30 0.21
H -0.32 1.32 1.55
H 3.31 0.93 0.81
H -1.80 -1.33 -0.52
H 0.10 -2.43 -0.21
H 0.69 -1.41 0.94
H -1.95 -1.32 1.89

Saddle point (Å), 160 kJ/mol above the start
C 0.12 0.24 -1.74
C -0.67 0.51 -0.46
C 0.12 1.31 0.57
N 1.40 0.66 0.87
N 2.36 1.45 0.90
C -1.28 -0.76 0.14
N -0.21 -1.75 0.67
O -1.94 -0.61 1.31
H 1.01 -0.36 -1.53
H 0.45 1.17 -2.20
H -0.49 -0.30 -2.46
H -1.54 1.12 -0.71
H 0.31 2.34 0.23
H -0.45 1.32 1.49
H 3.19 0.90 1.14
H -1.82 -1.29 -0.66
H -0.16 -2.65 0.22
H 0.71 -1.32 0.78
H -0.95 -1.55 1.57

Product (Å), 29 kJ/mol from the start
C -0.10 0.27 -1.72
C -0.90 0.77 -0.52
C -0.07 1.58 0.47
N 1.12 0.82 0.87
N 2.17 1.49 0.76
C -1.64 -0.37 0.15
N 0.49 -2.38 0.67
O -1.86 -0.43 1.34
H 0.64 -0.46 -1.42
H 0.41 1.10 -2.21
H -0.76 -0.19 -2.45
H -1.69 1.43 -0.88
H 0.24 2.54 0.05
H -0.65 1.73 1.38
H 2.94 0.88 1.08
H -2.01 -1.15 -0.53
H 1.22 -3.07 0.76
H 0.85 -1.50 1.03
H -0.26 -2.66 1.30

Changing bonds at start, saddle and product (Å; atoms numbered as listed): C6–N7 1.45, 1.55, 2.97; O8–H19 0.96, 1.39, 2.74; N7–H19 2.28, 1.19, 1.01


C=C1OCC1(F)CN → NCC1(F)CCC1=O ([1,3] shift of a group)

Start (Å)
C -0.83 1.92 -0.86
C -0.87 0.86 -0.07
O -1.26 0.77 1.25
C -1.02 -0.67 1.27
C -0.51 -0.60 -0.17
F -1.28 -1.31 -1.07
C 0.94 -0.94 -0.44
N 1.80 -0.22 0.49
H -0.49 1.80 -1.88
H -1.16 2.89 -0.52
H -0.28 -0.93 2.02
H -1.95 -1.22 1.38
H 1.07 -2.01 -0.28
H 1.13 -0.73 -1.50
H 1.78 0.77 0.30
H 2.76 -0.52 0.39

Saddle point (Å), 218 kJ/mol above the start
C -1.05 1.76 -1.14
C -0.76 0.97 -0.06
O -0.77 1.37 1.15
C -0.99 -0.95 1.22
C -0.46 -0.52 -0.10
F -1.17 -1.12 -1.14
C 1.01 -0.84 -0.34
N 1.82 -0.35 0.77
H -0.75 1.46 -2.14
H -1.56 2.70 -0.99
H -0.32 -1.28 1.99
H -2.06 -1.04 1.33
H 1.11 -1.92 -0.40
H 1.28 -0.43 -1.32
H 1.74 0.66 0.86
H 2.79 -0.58 0.62

Product (Å), -68 kJ/mol from the start
C -1.76 0.85 0.03
C -0.37 1.22 -0.46
O 0.27 2.23 -0.54
C -1.27 -0.63 0.11
C 0.02 -0.27 -0.66
F -0.09 -0.62 -2.00
C 1.36 -0.71 -0.15
N 1.56 -0.16 1.19
H -2.51 1.01 -0.74
H -2.07 1.33 0.95
H -1.04 -0.94 1.12
H -1.89 -1.37 -0.39
H 1.37 -1.80 -0.09
H 2.12 -0.41 -0.87
H 1.84 0.81 1.12
H 2.30 -0.65 1.67

Changing bonds at start, saddle and product (Å; atoms numbered as listed): O3–C4 1.46, 2.32, 3.31; C1–C4 3.36, 3.59, 1.55